Partners for C#CCCC(=O)OC(C)=O: lowest calculated barriers found (electronic energies, gas phase; relative to separate molecules; from a machine-learned potential, ±0.03 eV)

| partner | products | barrier (eV) | reaction energy (eV) |
|---|---|---|---|
| formaldehyde oxide | C#CCCC(=O)OC1(C)OCOO1 | -0.29 | -2.08 |
| methylborane | CB/C=C/CCC(=O)OC(C)=O | -0.11 | -2.18 |
| phosphaethene | CPC=C=CCC(=O)OC(C)=O | 0.66 | -1.37 |
| vinyl alcohol | C#CCCC(=O)OC(C)(O)CC=O | 0.77 | -0.85 |
| furan | CC(=O)OC(=O)CCC1=C[C@H]2C=C[C@@H]1O2 | 1.31 | -0.60 |
| ammonia | C#CCCC(=O)OC(C)(N)O | 1.51 | -0.42 |
| methanethiol | C#CCCC(=O)OC(C)(O)SC | 1.67 | -0.37 |
| formic acid | CC(=O)OC(=O)CC=C=CC(O)O | 1.73 | 0.01 |
| hydrogen sulfide | C#CCCC(O)(S)OC(C)=O | 1.78 | -0.26 |